Calculated relative energies of isomers, eV (gas phase, electronic energies; best shapes found; machine-learned potential)

CC1=CCC(N)(C=O)S1  0.00
C=C1CCC(N)(C=O)S1  0.12 ± 0.03
C=C1SC(=N)CC1CO  0.15 ± 0.03
C=C1S[C@@]2(N)C[C@@H]1[C@H]2O  0.73 ± 0.03

Cc1ccc(C/C(=N/O)B(O)O)cc1  0.00
CC1=C[C@@H]2OB(O)/C(=N\O)C[C@H]2C=C1  1.17 ± 0.04
CC1=CCC2(C=C1)C/C(=N/O)B(O)O2  1.24 ± 0.04

C=C/C(C)=C\C(C)=N  0.00
C=C/C(C)=C\C(=C)N  0.15 ± 0.02
C=CC(C)=C=C(C)N  0.72 ± 0.02
CC/C=C(/C)C#CN  0.90 ± 0.02
CC(=N)C1=C(C)C1C  1.23 ± 0.02
C=C/C(C)=[C-]/C(=C)[NH3+]  3.27 ± 0.02

ONC1CCCO1  0.00
OCCC/C=N/O  0.02 ± 0.02
[O-]/[NH+]=C/CCCO  0.49 ± 0.02
OCC/C=C/NO  0.62 ± 0.02
O=NCCCCO  0.71 ± 0.02

C/C=C(/C)C=C=O  0.00
C=CC(C)=C=CO  1.05 ± 0.01
C/C=C(/C)C#CO  1.32 ± 0.01

CSC/C(=N\O)SC  0.00
CSC/C(=[NH+]\[O-])SC  0.49 ± 0.02
CSCC(N=O)SC  0.85 ± 0.02
CS/C=C(\[N-][OH2+])SC  2.39 ± 0.03